Easiest reactions found, calculated (gas phase, no zero-point energy; products apart; closed-shell steps only)

Start: COC1=NN(S)C1

| product | barrier (kcal/mol) | reaction energy (kcal/mol) | kind |
|---|---|---|---|
| C=C(/N=N/S)OC | 24.5 ± 0.5 | -7.6 ± 0.5 | ring opening |
| COC1=[NH+]N([S-])C1 | 40.8 ± 0.5 | 30.9 ± 0.5 | [1,3] hydrogen shift |
| COC1C[N+]([S-])=N1 | 52.3 ± 0.5 | 0.8 ± 0.5 | [1,4] hydrogen shift |
| CN1C(=O)CN1S | 60.9 ± 0.5 | -21.8 ± 0.5 | [1,3] shift of a group |

Start: CO[C@@H](N=O)[C@@H](N)NO

| product | barrier (kcal/mol) | reaction energy (kcal/mol) | kind |
|---|---|---|---|
| CO/C=N/O.N=CNO | 25.5 ± 0.6 | -6.5 ± 0.6 |  |
| C=O.NC(/C=N/O)NO | 45.3 ± 0.6 | -4.6 ± 0.6 | loss of formaldehyde |
| COC(N=O)C(=N)N.O | 61.9 ± 0.7 | -36.5 ± 0.6 | loss of water |

Start: CNNCC(=O)C(Cl)(Br)NN

| product | barrier (kcal/mol) | reaction energy (kcal/mol) | kind |
|---|---|---|---|
| CNNCC(=O)/C(Br)=N/N.Cl | 24.8 ± 0.8 | -3.5 ± 0.8 | loss of hydrogen chloride |
| CNNCC(O)(Cl)C1(Br)NN1 | 48.3 ± 0.8 | 11.1 ± 0.8 |  |
| CNNC[C@@]1(O)NN[C@@]1(Cl)Br | 55.0 ± 0.8 | 8.7 ± 0.8 |  |

Start: C[C@@H]1OCOC[C@@]1(C)Br

| product | barrier (kcal/mol) | reaction energy (kcal/mol) | kind |
|---|---|---|---|
| Br.CC1=C(C)OCOC1 | 57.2 ± 0.6 | 19.3 ± 0.7 | loss of hydrogen bromide |
| Br.C=C1COCOC1C | 58.0 ± 0.6 | 26.0 ± 0.7 | loss of hydrogen bromide |
| Br.CC1=COCOC1C | 58.4 ± 0.6 | 19.7 ± 0.7 | loss of hydrogen bromide |
| C[C@@H]1OCOC[C@H]1CBr | 74.6 ± 0.6 | 4.2 ± 0.6 |  |
| C=CC(C)(Br)COCO | 76.6 ± 0.6 | 17.0 ± 0.7 |  |
| C=C(CBr)C(C)OCO | 78.1 ± 0.6 | 15.3 ± 0.6 |  |
| C[C@H](OCO)[C@@]1(C)[CH-][Br+]1 | 93.6 ± 0.6 | 83.4 ± 0.7 |  |
| CC(OC=O)C(C)(C)Br | 100.8 ± 2.1 | -13.7 ± 0.6 |  |